Calculated relative energies of isomers, kJ/mol (gas phase, electronic energies; best shapes found)

| isomer | energy |
|---|---|
| CN(CN)C(=P)C=O | 0 |
| CN(CN)C1=[PH]2OC12 | 35 ± 2 |
| CN(CN)C1C=[O+][P-]1 | 178 ± 2 |

| isomer | energy |
|---|---|
| C=CC#[N+]/C=[B-](/C#CC)SC | 0 |
| C=C=C=NCB(C#CC)SC | 29 ± 3 |
| C=C=C=NC[B-](=C=CC)[S+]=C | 218 ± 9 |

| isomer | energy |
|---|---|
| O=C1N=C(F)CCO1 | 0 |
| C=C(F)C(=O)OC=N | 80 ± 2 |
| C=COC(=O)C(=N)F | 81 ± 2 |
| O=C1O[C@@H]2C[C@@]1(F)N2 | 109 ± 2 |
| O=C(O)C1(F)C=CN1 | 122 ± 2 |
| O[C@]12O[C@@H]3C[C@@]1(F)N32 | 294 ± 2 |

| isomer | energy |
|---|---|
| COC1(Br)NCCO1 | 0 |
| CO/C(CCO)=N/Br | 85 ± 2 |
| CO/C(CCO)=N\Br | 89 ± 2 |
| COC1(NBr)CCO1 | 148 ± 2 |